Calculated reactions, lowest barriers found (gas phase, no zero-point energy; products apart; closed-shell steps only)

# COC1(F)CCC1=O
- C=C(F)OC.C=C=O: barrier 57.0 ± 0.6 kcal/mol   energy change 23.0 ± 0.6 kcal/mol
- CO[C@]1(F)C[C@H]1C=O: barrier 76.3 ± 0.6 kcal/mol   energy change 9.8 ± 0.6 kcal/mol
- COC1(F)CC=C1O: barrier 81.0 ± 0.6 kcal/mol   energy change 12.5 ± 0.6 kcal/mol


# N/C=C(/S)C(=C=O)CS
- N=C/C(S)=C(\C=O)CS: barrier 36.5 ± 0.6 kcal/mol   energy change -3.3 ± 0.6 kcal/mol
- N/C=C(/[S-])C(C#[O+])CS: barrier 47.0 ± 0.6 kcal/mol   energy change 29.4 ± 2.1 kcal/mol
- O=C1[NH2+]C=C([S-])C1CS: barrier 47.7 ± 0.6 kcal/mol   energy change 6.0 ± 0.6 kcal/mol


# NC1CO/C(=C(\F)C#CF)O1
- N=CCOC(=O)C(F)C#CF: barrier 46.6 ± 0.8 kcal/mol   energy change -8.4 ± 0.8 kcal/mol
- N[C@H]1COC(=O)[C@@]1(F)C#CF: barrier 51.4 ± 0.8 kcal/mol   energy change -24.3 ± 0.8 kcal/mol


# NNC(=O)C(O)=C=O
- NN/C(O)=C1/OC1=O: barrier 42.1 ± 0.6 kcal/mol   energy change 33.9 ± 0.6 kcal/mol
- NN1C(=O)C(O)C1=O: barrier 60.8 ± 0.6 kcal/mol   energy change -11.1 ± 0.6 kcal/mol
- NN=C=O.OC#CO: barrier 71.5 ± 0.6 kcal/mol   energy change 65.1 ± 0.6 kcal/mol


# CC1=C(NSC#CO)CO1
- CC1(C(O)=C=S)OCC1=N: barrier 9.9 ± 0.7 kcal/mol   energy change -35.0 ± 0.7 kcal/mol
- C=C(NSC#CO)C(C)=O: barrier 29.4 ± 0.7 kcal/mol   energy change -33.1 ± 0.7 kcal/mol
- CC1OC/C1=N\SC#CO: barrier 80.0 ± 0.7 kcal/mol   energy change -7.6 ± 0.8 kcal/mol


# C1=C2CN=C(C1)O2
- O=C1CN=C2CC12: barrier 10.2 ± 0.5 kcal/mol   energy change -63.1 ± 0.5 kcal/mol
- C1=N[C@]23CC[C@]12O3: barrier 49.0 ± 0.5 kcal/mol   energy change -19.6 ± 0.6 kcal/mol


# C=C(N)/C(=C\CC=S)CC
- C=C(N)[C@]1(CC)C[C@@H]1C=S: barrier 53.6 ± 0.7 kcal/mol   energy change 1.6 ± 0.7 kcal/mol


# CC(Cl)=C(O)O
- CC(Cl)=C=O.O: barrier 50.8 ± 0.4 kcal/mol   energy change 20.7 ± 0.4 kcal/mol
- CC(Cl)C(=O)O: barrier 51.6 ± 0.4 kcal/mol   energy change -21.3 ± 0.4 kcal/mol
- C=C(Cl)C(=O)O.[H][H]: barrier 84.5 ± 0.5 kcal/mol   energy change 16.1 ± 0.4 kcal/mol